Easiest reactions found, calculated (gas phase, electronic energies; products apart)

From C#C/C(C)=C(/C)CNC

| product | barrier (kJ/mol) | reaction energy (kJ/mol) | kind |
|---|---|---|---|
| C#CC(C)C(=C)C.C=N | 220 ± 3 | 80 ± 3 |  |
| C=C=C(C)C1(C)CN1C | 258 ± 9 | 43 ± 3 |  |

* * *

From NCC1NC(=O)NC1=O

| product | barrier (kJ/mol) | reaction energy (kJ/mol) | kind |
|---|---|---|---|
| NCc1[nH]c(=O)[nH]c1O | 221 ± 3 | 84 ± 3 |  |
| NCC1NC(O)=NC1=O | 233 ± 3 | 78 ± 3 | [1,3] hydrogen shift |
| NCC1N=C(O)NC1=O | 240 ± 3 | 67 ± 3 | [1,3] hydrogen shift |
| NCC1NC(=O)N=C1O | 241 ± 3 | 69 ± 3 | [1,3] hydrogen shift |
| O=C1N[C@]2(O)NC[C@H]1N2 | 294 ± 3 | 120 ± 3 |  |
| NCC(N=C=O)C(N)=O | 343 ± 3 | 64 ± 3 |  |
| NCC(N)C(=O)N=C=O | 377 ± 3 | 112 ± 3 |  |